Calculated reaction energies (gas phase, no zero-point energy; products apart; closed-shell steps only; ±2 kJ/mol)

{"reactant": "CC1=C(F)SCC1", "reactions_kj_mol": [{"product": "CC1(C(F)=S)CC1", "reaction_energy": 53, "type": "[1,3] shift of a group"}, {"product": "C/C=C(/C)C(F)=S", "reaction_energy": 27}, {"product": "CC1=C(F)[SH+]C[CH-]1", "reaction_energy": 262, "type": "hydrogen shift"}, {"product": "C=C.CC#CSF", "reaction_energy": 286, "type": "loss of ethylene"}]}